Easiest reactions found, calculated (gas phase, electronic energies; reactants and products apart)

Reactant: NC[C@]1(O)CC[C@@]1(S)Br
Product: Br.NCC1(O)CC=C1S
Reaction energy: 88 ± 3 kJ/mol
Barrier: 153 ± 3 kJ/mol

Reactant: NC[C@]1(O)CC[C@@]1(S)Br
Product: Br.NCC1(O)CCC1=S
Reaction energy: 69 ± 3 kJ/mol
Barrier: 187 ± 3 kJ/mol

Reactant: NC[C@]1(O)CC[C@@]1(S)Br
Product: NCC1(O)CC=C1Br.S
Reaction energy: 101 ± 3 kJ/mol
Barrier: 319 ± 9 kJ/mol

Reactant: NC[C@]1(O)CC[C@@]1(S)Br
Product: NCC1=CCC1(S)Br.O
Reaction energy: 83 ± 3 kJ/mol
Barrier: 327 ± 3 kJ/mol

Reactant: NC[C@]1(O)CC[C@@]1(S)Br
Product: N/C=C1\CCC1(S)Br.O
Reaction energy: 58 ± 3 kJ/mol
Barrier: 331 ± 3 kJ/mol

Reactant: SC1C=CNCC1
Product: SC1C=CCCN1
Reaction energy: 23 ± 2 kJ/mol
Barrier: 177 ± 2 kJ/mol

Reactant: SC1C=CNCC1
Product: C1C[C@H]2S[C@H]2CN1
Reaction energy: 23 ± 2 kJ/mol
Barrier: 272 ± 2 kJ/mol

Reactant: SC1C=CNCC1
Product: C=CC(S)CC=N
Reaction energy: 71 ± 2 kJ/mol
Barrier: 364 ± 2 kJ/mol

Reactant: SC1C=CNCC1
Product: C=N/C=C\C(C)S
Reaction energy: 76 ± 2 kJ/mol
Barrier: 443 ± 2 kJ/mol

Reactant: C=C=CC(=O)OC=S
Product: C=C(C=C=O)SC=O
Reaction energy: -39 ± 2 kJ/mol
Barrier: 99 ± 3 kJ/mol

Reactant: C=C=CC(=O)OC=S
Product: C=C=C=C=O.O=CS
Reaction energy: 135 ± 2 kJ/mol
Barrier: 180 ± 2 kJ/mol

Reactant: C=C=CC(=O)OC=S
Product: C=CC=C=O.O=C=S
Reaction energy: -91 ± 2 kJ/mol
Barrier: 192 ± 2 kJ/mol

Reactant: C=C=CC(=O)OC=S
Product: C#C/C=C(\O)OC=S
Reaction energy: 80 ± 2 kJ/mol
Barrier: 217 ± 3 kJ/mol

Reactant: C=C=CC(=O)OC=S
Product: C=C=C=C=O.OC=S
Reaction energy: 139 ± 2 kJ/mol
Barrier: 248 ± 2 kJ/mol

Reactant: C=C=CC(=O)OC=S
Product: C#CC=C=O.OC=S
Reaction energy: 122 ± 2 kJ/mol
Barrier: 272 ± 2 kJ/mol

Reactant: C=C=CC(=O)OC=S
Product: C=C=C=C(O)OC=S
Reaction energy: 138 ± 2 kJ/mol
Barrier: 303 ± 3 kJ/mol

Reactant: C=C1CC(=O)S1
Product: O=C1CC(=S)C1
Reaction energy: 62 ± 2 kJ/mol
Barrier: 221 ± 2 kJ/mol

Reactant: C=C1CC(=O)S1
Product: C=C=O.C=C=S
Reaction energy: 166 ± 2 kJ/mol
Barrier: 238 ± 2 kJ/mol

Reactant: C=C1CC(=O)S1
Product: C=C(S)C=C=O
Reaction energy: 61 ± 2 kJ/mol
Barrier: 254 ± 2 kJ/mol

Reactant: C=C1CC(=O)S1
Product: C=C=C.O=C=S
Reaction energy: 56 ± 2 kJ/mol
Barrier: 256 ± 2 kJ/mol

Reactant: C=C1CC(=O)S1
Product: CC(=S)C=C=O
Reaction energy: 20 ± 2 kJ/mol
Barrier: 346 ± 2 kJ/mol

Reactant: C=C1CC(=O)S1
Product: C=C1C=C(O)S1
Reaction energy: 97 ± 2 kJ/mol
Barrier: 357 ± 2 kJ/mol

Reactant: C#CC1=CON1.C=NCC1CN1
Product: C1=CN(C[C@H]2CN2)C[C@@H]2ONC=12
Reaction energy: -60 ± 4 kJ/mol
Barrier: 109 ± 4 kJ/mol

Reactant: OC(O)=CC=S
Product: O=C(O)/C=C\S
Reaction energy: -31 ± 2 kJ/mol
Barrier: 5 ± 2 kJ/mol

Reactant: OC(O)=CC=S
Product: OC1(O)C=CS1
Reaction energy: 107 ± 2 kJ/mol
Barrier: 154 ± 2 kJ/mol

Reactant: OC(O)=CC=S
Product: O=C(O)CC=S
Reaction energy: -10 ± 2 kJ/mol
Barrier: 227 ± 2 kJ/mol